Calculated reactions, lowest barriers found (electronic energies, gas phase; reactants and products apart; closed-shell steps only)

**CO[C@@H]1CO[C@@H](C=O)O1**
1. CO[C@@H]1CO[C@H]2O[C@H]2O1; activation energy 231 ± 2 kJ/mol, reaction energy +64 ± 2 kJ/mol
2. COC(C=O)O/C=C\O; activation energy 284 ± 9 kJ/mol, reaction energy +59 ± 2 kJ/mol
3. COCC=O.O=CC=O; activation energy 287 ± 2 kJ/mol, reaction energy +95 ± 2 kJ/mol
4. COC(=O)CO/C=C\O; activation energy 296 ± 9 kJ/mol, reaction energy -28 ± 2 kJ/mol
5. [C-]#[O+].[CH]OCC(O)OC; activation energy 351 ± 2 kJ/mol, reaction energy +273 ± 2 kJ/mol

**C[C+](CC1CC1)C1CC1**
1. CC([CH+]C1CC1)C1CC1; activation energy 72 ± 2 kJ/mol, reaction energy +30 ± 2 kJ/mol
2. CC1(C2CC2)C[CH+]CC1; activation energy 75 ± 2 kJ/mol, reaction energy +15 ± 2 kJ/mol
3. C=CCC[C+](C)C1CC1; activation energy 79 ± 2 kJ/mol, reaction energy -24 ± 2 kJ/mol
4. CC[C+](C1CC1)C1CC1; activation energy 192 ± 2 kJ/mol, reaction energy -34 ± 2 kJ/mol
5. [CH+](CCC1CC1)C1CC1; activation energy 195 ± 2 kJ/mol, reaction energy +38 ± 2 kJ/mol
6. [CH2+]/C=C/CC(C)C1CC1; activation energy 243 ± 2 kJ/mol, reaction energy +38 ± 2 kJ/mol

**CC(N)C(Br)=C=S**
1. C=CN.SC#CBr; activation energy 204 ± 2 kJ/mol, reaction energy +180 ± 2 kJ/mol
2. CC(N)C1=C(Br)S1; activation energy 204 ± 2 kJ/mol, reaction energy +115 ± 2 kJ/mol
3. N[C@@H]1C[C@]1(Br)C=S; activation energy 220 ± 9 kJ/mol, reaction energy +23 ± 2 kJ/mol
4. CC(=S)/C(Br)=C/N; activation energy 250 ± 2 kJ/mol, reaction energy -76 ± 2 kJ/mol

**CNC1(Cl)CN1C**
1. C/N=C1/CN1C.Cl; activation energy 85 ± 2 kJ/mol, reaction energy +88 ± 2 kJ/mol
2. [CH2-]/[N+](C)=C(/Cl)NC; activation energy 181 ± 2 kJ/mol, reaction energy +111 ± 2 kJ/mol
3. C/N=C(\Cl)CNC; activation energy 188 ± 2 kJ/mol, reaction energy -75 ± 2 kJ/mol
4. CCl.CNC1=NC1; activation energy 317 ± 2 kJ/mol, reaction energy +72 ± 2 kJ/mol

**C[C@@H]1O[Si@@H]1Br.FC1(Cl)CCC1**
1. C[C@@H]1O[Si@]1(Cl)Br.FC1CCC1; activation energy 189 ± 3 kJ/mol, reaction energy -141 ± 3 kJ/mol
2. C[C@H](OC1(F)CCC1)[Si@@H](Cl)Br; activation energy 222 ± 3 kJ/mol, reaction energy -195 ± 3 kJ/mol

**C=CC(N)(Br)Br**
1. Br.C=CC(=N)Br; activation energy 84 ± 2 kJ/mol, reaction energy +33 ± 2 kJ/mol
2. CC(Br)C(=N)Br; activation energy 216 ± 2 kJ/mol, reaction energy -45 ± 2 kJ/mol
3. Br.C=C=C(N)Br; activation energy 310 ± 2 kJ/mol, reaction energy +135 ± 2 kJ/mol